Calculated reaction energies (gas phase, no zero-point energy; reactants and products apart; closed-shell steps only; machine-learned potential, ±0.7 kcal/mol)

CSC/C(Br)=C/C(C)F

| product | reaction energy (kcal/mol) | kind |
|---|---|---|
| C=C(Br)CC(C)F.C=S | 26 |  |
| C=C/C=C(\Br)CSC.F | 12 | loss of hydrogen fluoride |
| C/C=C\C(F)(Br)CSC | 3 | [1,3] shift of a group |
| Br.CSC=C=CC(C)F | 30 | loss of hydrogen bromide |
| C/C=C/C(Br)=C\SC.F | 10 | loss of hydrogen fluoride |

---

CO[C@]1(O)C[C@H]1C

| product | reaction energy (kcal/mol) | kind |
|---|---|---|
| CC1CC1=O.CO | 24 | loss of methanol |
| COC(=O)C(C)C | -38 |  |

---

C=C(C)C#CC1CCN1CN

| product | reaction energy (kcal/mol) | kind |
|---|---|---|
| C=C(C)C#CC1CCN1.C=N | 23 |  |

---

COCNC=O.NC1=CCC1=O

| product | reaction energy (kcal/mol) | kind |
|---|---|---|
| COCN(C=O)[C@H]1CC(=O)[C@@H]1N | -16 | addition |

---

CCCC(CC)N=C(C)C

| product | reaction energy (kcal/mol) | kind |
|---|---|---|
| C=C.CCC/C=N/C(C)C | 28 | loss of ethylene |
| C=C(C)NC(CC)CCC | 4 | [1,3] hydrogen shift |
| C=C(C)/N=C/CCC.CC | 22 | loss of ethane |
| C=C(C)/N=C\CCC.CC | 24 | loss of ethane |

---

FC1=CCN1.[C-]#[N+]C(=O)SN

| product | reaction energy (kcal/mol) | kind |
|---|---|---|
| NSC(=O)N[C]C1CN=C1F | -6 | addition |
| NS/C(O)=N/[C]N1CC=C1F | -2 | addition |
| NSC(=O)/N=C\C1CN=C1F | -43 | addition |
| [CH]N(C(=O)SN)C1(F)C=CN1 | 10 | addition |